Easiest reactions found, calculated (gas phase, no zero-point energy; products apart; closed-shell steps only; machine-learned potential)

# CS(=O)(=O)CCCOC(F)(F)F

| product | barrier (kJ/mol) | reaction energy (kJ/mol) |
|---|---|---|
| C=S(=O)(O)CCCOC(F)(F)F | 264 ± 4 | 193 ± 4 |
| CS(=O)(O)=CCCOC(F)(F)F | 275 ± 4 | 187 ± 4 |
| CS1(=O)(O)CCC1OC(F)(F)F | 355 ± 4 | 277 ± 4 |
| C=COC(F)(F)F.C=S(C)(=O)O | 376 ± 4 | 299 ± 4 |
| C.O=S(=O)=CCCOC(F)(F)F | 395 ± 9 | 159 ± 4 |
| CS(=O)(=O)C1CCOC1(F)F.F | 412 ± 4 | 33 ± 4 |
| C=S(C)(=O)OCCOC(F)(F)F | 422 ± 4 | 234 ± 4 |

---

# C#CCCCCC1CC1

| product | barrier (kJ/mol) | reaction energy (kJ/mol) |
|---|---|---|
| C#CCCCCCC=C | 298 ± 9 | -23 ± 2 |
| C#CCCC/C=C\CC | 334 ± 8 | -28 ± 2 |
| C=C=CCCCC1CC1 | 346 ± 8 | -2 ± 2 |

---

# ClCCCCC1CC1

| product | barrier (kJ/mol) | reaction energy (kJ/mol) |
|---|---|---|
| C=CCCC1CC1.Cl | 252 ± 2 | 80 ± 2 |
| C=C(C)CCCCCl | 297 ± 9 | -35 ± 2 |
| C=CCCCCCCl | 298 ± 9 | -21 ± 2 |
| C/C=C/CCCCCl | 299 ± 9 | -32 ± 2 |
| C=CCC1CC1.CCl | 390 ± 9 | 106 ± 2 |